Addition, calculated barrier (electronic energies, gas phase; relative to separate molecules; closed-shell steps only)

(barrier; kJ/mol)
- C=C(N)C(O)=S.O=CC1(F)NS1 → N=C(C[C@@H](O)[C@]1(F)NS1)C(O)=S: 38 ± 4
- N#C/N=C/S.N=COC(=O)Cl → N#CN(C=S)C(O)(Cl)OC=N: 69 ± 3
- C/C(F)=C(\C)S.NOC1=CCP1 → CC(=S)[C@@](C)(F)[C@]1(ON)CCP1: 96 ± 4
- C=CC12[CH-][S+]1O2.ClC1CPN1 → C[C@@H](P1C[C@H](Cl)N1)[C@@]12[CH-][S+]1O2: 98 ± 3
- C/C(F)=C(\N)Cl.C1=CCC1 → CC(F)(C(=N)Cl)C1CCC1: 109 ± 3
- C=C(O)PCO.NC1=C(Br)CN1 → N[C@@H]1NC[C@@]1(Br)CC(=O)PCO: 145 ± 9
- CO/C(F)=C/F.ClC1CNC1 → COC(F)(CF)N1CC(Cl)C1: 169 ± 3
- C=CC12[CH-][S+]1O2.ClC1CPN1 → Cl[C@@H]1CPN1CC[C@@]12[CH-][S+]1O2: 201 ± 3
- CO/C(N)=C\N.C[C@@]1(N)O[C@@H]1O → CO[C@@H](N)[C@@H](N)N[C@]1(C)O[C@@H]1O: 231 ± 4
- CC(=O)CCC(=O)F.[CH2-][S+](C)C → [CH2-][S+](C)COC(C)CCC(=O)F: 272 ± 4